Calculated relative energies of isomers, kcal/mol (electronic energies, gas phase; best shapes found; ±0.6 kcal/mol)

N[C][C@@H]1C[C@@H](N)NP1O  0.0
NC#CCC(N)NPO  7.8
NC#CCC([NH3+])[N-]PO  38.3
N=C=[C-]CC([NH3+])NPO  51.1